Calculated reaction energies (electronic energies, gas phase; reactants and products apart; closed-shell steps only)

**C[C@H](N)CC[Si@H](C)S**
→ C.CC(N)CC[SiH]=S: reaction energy 25 ± 1 kcal/mol
→ CC[C@H](C)N[Si@H](C)S: reaction energy -16 ± 1 kcal/mol
→ C=CCC[SiH](C)S.N: reaction energy 18 ± 1 kcal/mol
→ C/C=C/C[SiH](C)S.N: reaction energy 14 ± 1 kcal/mol
→ CCCC[Si](C)(N)S: reaction energy -29 ± 1 kcal/mol
→ C=[SiH]CCC(C)N.S: reaction energy 69 ± 1 kcal/mol

**CCC(=C=O)N1NS1.N/C=C/C(=O)O**
→ CC/C(C(=O)C(N)/C=C(\[O-])O)=[N+]1/NS1: reaction energy 27 ± 2 kcal/mol